Lowest calculated barriers found (gas phase, no zero-point energy; reactants and products apart; closed-shell steps only; from a machine-learned potential)

From CC1=C(CN)OC=CN1

| product | reaction energy (kcal/mol) | barrier (kcal/mol) |
|---|---|---|
| C=C1NC=COC1=C.N | 12 ± 1 | 58 ± 1 |
| CC#CCN.N=CC=O | 36 ± 1 | 71 ± 1 |
| C=C1OC=CN=C1C.N | 2 ± 1 | 73 ± 1 |
| C[C@@H]1N=C[C@@H]2O[C@]12CN | 4 ± 1 | 77 ± 1 |
| C[C-]1[NH+]=CCO/C1=C/N | 26 ± 1 | 85 ± 1 |

From CN.COC/C=C/C=O

| product | reaction energy (kcal/mol) | barrier (kcal/mol) |
|---|---|---|
| CNC(O)/C=C/COC | -9 ± 1 | 30 ± 1 |
| CNC(CC=O)COC | -17 ± 1 | 39 ± 1 |
| CNC(C=O)CCOC | -16 ± 1 | 54 ± 1 |
| C=CCOC.CNC=O | -11 ± 1 | 64 ± 1 |
| COC/C=C/C(O)CN | -13 ± 1 | 80 ± 1 |

From Br.NC[N+](=O)[O-]

| product | reaction energy (kcal/mol) | barrier (kcal/mol) |
|---|---|---|
| NC[N+]([O-])(O)Br | 17 ± 1 | 23 ± 1 |
| NCN=O.OBr | 31 ± 1 | 48 ± 2 |

From C[C@@H]1N=C1OCC[C@@H](O)S

| product | reaction energy (kcal/mol) | barrier (kcal/mol) |
|---|---|---|
| CC1N=C1OCCC=S.O | 14 ± 1 | 43 ± 1 |
| CC1N=C1OCCC=O.S | 13 ± 1 | 50 ± 1 |
| C[C@@H]1N=C1S[C@H](O)CCO | -3 ± 1 | 54 ± 1 |
| C[C@H](C#N)OCC[C@@H](O)S | -30 ± 1 | 60 ± 2 |